Isomers by computed energy, kcal/mol (gas phase, no zero-point energy; best shapes found; machine-learned potential)

CS/C=N\C(C)N=C=O  0
C[C@H]1CS[C@@H](OC#N)N1  12 ± 1
C/C=N/C(OC#N)SC  28 ± 1
C=CNC(OC#N)SC  32 ± 1

C=C(Br)C(=C)CO  0
OCC1=C(Br)CC1  6 ± 1
Br[C@H]1CC[C@@]12CO2  13 ± 1
OCC1=C(CBr)C1  31 ± 1

NC(=O)[C@H]1C(=O)NC(=O)[C@@H]1N  0
N=C(O)[C@H]1C(=O)NC(=O)[C@@H]1N  17 ± 1
NC(=O)[C@H]1C(O)=NC(=O)[C@@H]1N  20 ± 1
NC(=O)CC(N)C(=O)N=C=O  21 ± 1
NCC(C(N)=O)C(=O)N=C=O  22 ± 1
NC(=O)C(C(N)=O)C(N)=C=O  35 ± 1

O=C1NC(=O)[C@H](C2CC2)[C@@H]1[SiH3]  0
O=C1N=C(O)[C@H](C2CC2)[C@@H]1[SiH3]  16 ± 1
O=C=NC(=O)C([SiH3])CC1CC1  18 ± 1
O=C=NC(=O)C(C[SiH3])C1CC1  19 ± 1

CBC(=N\O)/C(CS)=N/NC  0
CN/N=C(\CS)C1=N[OH+][BH-]1C  2 ± 1
CB/C(NO)=C(C[S-])\N=[NH+]\C  43 ± 2

CC(=O)[C@H]1C(=O)NC(=O)[C@H]1C(C)=O  0
CC(=O)[C@H]1C(=O)NC(=O)[C@H]1[C@H]1CO1  30 ± 1
CC(=O)C[C@@H](C(=O)N=C=O)[C@H]1CO1  46 ± 1
CC(=O)[C@H]1C(O)=NC(=O)[C@H]1[C@H]1CO1  46 ± 1
CC(=O)[C@H]1C(=O)N=C(O)[C@H]1[C@H]1CO1  46 ± 1
[CH2-]/[O+]=C\[C@@H]1C(=O)NC(=O)[C@@H]1C(C)=O  74 ± 1